Computed reactions and barriers (electronic energies, gas phase; relative to separate molecules; from a machine-learned potential)

BrC1C[CH:4]=C1[NH2:3].N=CCC=[C:1]=[O:2] → N=CC/C=[C:1](/[OH:2])[C@H:4]1C[C@H](Br)C1=[NH:3] (addition): broken N3–H5; formed C1–C4, O2–H5; reaction energy -83 ± 4 kJ/mol; barrier 70 ± 4 kJ/mol

N=CC[CH:1]=[C:2]=O.NC1=[CH:3]C[CH:4]1[Br:5] → N=CC[C@H:1]([C:2](=O)[Br:5])[C@@H:3]1C[CH:4]=C1N (two become one): broken C4–Br5; formed C1–C3, C2–Br5; reaction energy -132 ± 4 kJ/mol; barrier 133 ± 4 kJ/mol

N=CC[CH:1]=C=[O:2].N[C:3]1=[CH:4]CC1Br → N=CC[C:1]#C[O:2][C@:3]1(N)[C@@H](Br)C[CH2:4]1 (addition): broken C1–H5; formed O2–C3, H5–C4; reaction energy 25 ± 4 kJ/mol; barrier 160 ± 4 kJ/mol


CC[C@H]1CC[S:1][C@H:2]([NH2:3])C1 → CCC(CC[SH:1])C[CH:2]=[NH:3] (rearrangement): broken S1–C2, N3–H4; formed S1–H4; reaction energy 73 ± 3 kJ/mol; barrier 229 ± 3 kJ/mol

CC[C@H]1C[CH2:1][S:2][C@H:3](N)C1 → CCC(C[CH3:1])C[C:3](N)=[S:2] (rearrangement): broken C1–S2, C3–H4; formed C1–H4; reaction energy -2 ± 3 kJ/mol; barrier 323 ± 9 kJ/mol

CC[C@H]1CCS[C@H:1]([NH2:2])[CH2:3]1 → CCC(CCS[CH:1]=[NH:2])[CH3:3] (rearrangement): broken C1–C3, N2–H4; formed C3–H4; reaction energy 61 ± 3 kJ/mol; barrier 449 ± 3 kJ/mol